Calculated reactions, lowest barriers found (gas phase, no zero-point energy; products apart; closed-shell steps only)

reactant: C=CC(=C)C(C)N=C
product: C#N.C=C/C(C)=C\C
reaction energy: 0.0 ± 0.6 kcal/mol
barrier: 46.3 ± 0.6 kcal/mol

reactant: C=CC(=C)C(C)N=C
product: C=C=CCC/N=C/C
reaction energy: +9.9 ± 0.6 kcal/mol
barrier: 52.9 ± 0.6 kcal/mol

reactant: C=CC(=C)C(C)N=C
product: C=C1[C@H](C)C=N[C@@H]1C
reaction energy: -22.0 ± 0.6 kcal/mol
barrier: 62.1 ± 2.1 kcal/mol


reactant: C/C(F)=C/PC(F)=S
product: C/C(F)=C/P=C(\F)S
reaction energy: +5.5 ± 0.6 kcal/mol
barrier: 40.0 ± 0.6 kcal/mol

reactant: C/C(F)=C/PC(F)=S
product: C/C(F)=C/P1SC1F
reaction energy: -11.8 ± 0.6 kcal/mol
barrier: 41.4 ± 2.1 kcal/mol

reactant: C/C(F)=C/PC(F)=S
product: C/C(F)=C/[PH](F)=C=S
reaction energy: +15.4 ± 0.6 kcal/mol
barrier: 42.2 ± 0.6 kcal/mol

reactant: C/C(F)=C/PC(F)=S
product: C[C@@]1(F)S[C@]2(F)P[C@@H]21
reaction energy: +10.1 ± 0.6 kcal/mol
barrier: 50.4 ± 2.1 kcal/mol

reactant: C/C(F)=C/PC(F)=S
product: C/C(F)=C/P=C=S.F
reaction energy: +8.3 ± 0.6 kcal/mol
barrier: 52.1 ± 0.6 kcal/mol


reactant: C/N=C1/CCC(C)OC1
product: C=C(CCC(C)=O)NC
reaction energy: -6.0 ± 0.6 kcal/mol
barrier: 63.3 ± 0.6 kcal/mol

reactant: C/N=C1/CCC(C)OC1
product: C=CCC/C(CO)=N/C
reaction energy: +15.7 ± 0.6 kcal/mol
barrier: 68.7 ± 0.6 kcal/mol

reactant: C/N=C1/CCC(C)OC1
product: C=NC(=C)CCC(C)O
reaction energy: +8.8 ± 0.6 kcal/mol
barrier: 78.2 ± 0.6 kcal/mol

reactant: C/N=C1/CCC(C)OC1
product: C=C.C=COC/C=N\C
reaction energy: +49.8 ± 0.6 kcal/mol
barrier: 109.7 ± 2.1 kcal/mol

reactant: C/N=C1/CCC(C)OC1
product: C=COC/C(CC)=N\C
reaction energy: +19.8 ± 0.6 kcal/mol
barrier: 113.1 ± 0.7 kcal/mol